Computed reactions, easiest found (gas phase, no zero-point energy; reactants and products apart; closed-shell steps only; from a machine-learned potential, ±3 kJ/mol)

Reactions of CON(C[C@H](O)Cl)[C@H](N)CO
→ CON(CC=O)C(N)CO.Cl: energy change 55 kJ/mol, barrier 182 kJ/mol
→ CONCC(O)Cl.N=CCO: energy change 75 kJ/mol, barrier 247 kJ/mol
→ CO[NH+](C[C-](O)Cl)C(N)CO: energy change 256 kJ/mol, barrier 320 kJ/mol
→ CO[C@](N)(CO)NC[C@H](O)Cl: energy change -158 kJ/mol, barrier 321 kJ/mol
→ CON(/C=C/Cl)C(N)CO.O: energy change 80 kJ/mol, barrier 372 kJ/mol
→ CON(C)C(N)CO.O=CCl: energy change 54 kJ/mol, barrier 403 kJ/mol


Reactions of C=C(O)C(=O)S.C[Si]1(C)C=C1
→ C[Si]1(C)CC1CC(=O)C(=O)S: energy change -141 kJ/mol, barrier 89 kJ/mol
→ C=C(O)C1(S)C=C[Si](C)(C)O1: energy change -289 kJ/mol, barrier 110 kJ/mol


Reactions of CN(C=N)CS.NC1=CCOS1
→ CN(CS)[C@H](N)[C@@H]1COSC1=N: energy change -65 kJ/mol, barrier 99 kJ/mol
→ CN(CS)CNC1COSC1=N: energy change -41 kJ/mol, barrier 180 kJ/mol
→ CN(C=N)CS[C@H]1COS[C@@H]1N: energy change -68 kJ/mol, barrier 233 kJ/mol


Reactions of N/C=C/C(Cl)=C(/O)N=S
→ NC1C=C(Cl)C(O)=[N+]1[S-]: energy change -83 kJ/mol, barrier 27 kJ/mol